Computed reactions and their energies (gas phase, no zero-point energy; relative to separate molecules; from a machine-learned potential, ±4 kJ/mol)

C=C(N)C1C=N1.CN1C=CC1=N

| product | reaction energy (kJ/mol) |
|---|---|
| CC(=N)[C@H]1N[C@H]1/N=C1\C=CN1C | -134 |